Loss of carbon dioxide, calculated barrier and reaction energy (gas phase, electronic energies; reactants and products apart; closed-shell steps only; from a machine-learned potential)

barrier, reaction energy in eV
N#CN1OO1.O=C=C=NCS>>N#CN=O.O=C=O.[C-]#[N+]CS  0.15 ± 0.04  -5.94 ± 0.03
O=C1OC2ON2CS1>>O=C=O.O=CN1CS1  0.85 ± 0.02  -1.78 ± 0.02
O=C1CC2CCN2O1>>C=CN1CC1.O=C=O  2.48 ± 0.02  -0.85 ± 0.02
CC(C)(C)NOC=O>>CC(C)(C)N.O=C=O  2.72 ± 0.09  -2.21 ± 0.02
CN(N)CC(=O)O>>CN(C)N.O=C=O  3.16 ± 0.02  -0.17 ± 0.02
O=C(S)OCBr>>O=C=O.SCBr  3.31 ± 0.02  -0.61 ± 0.02
O=C(O)C1CNC1>>C1CNC1.O=C=O  3.34 ± 0.02  -0.16 ± 0.02
CC(CN)OCCC(=O)O>>CCOC(C)CN.O=C=O  3.52 ± 0.03  -0.23 ± 0.03
O=CO/C(=C/NS)CO>>O=C=O.OC/C=C\NS  3.79 ± 0.03  -0.85 ± 0.03